Isomers, calculated energies in kcal/mol (electronic energies, gas phase; best shapes found)

| isomer | energy |
|---|---|
| CCOP1[C@@H](C)[C@@H]1CC | 0.0 |
| CCO[C@]1(CC)P[C@H]1C | 17.0 ± 0.6 |
| CCO/C(CC)=C(/C)P | 18.6 ± 0.6 |
| C=CC(P)(CC)OCC | 25.5 ± 0.6 |

| isomer | energy |
|---|---|
| CCC(C)(N)C=O | 0.0 |
| CCC(O)C(C)=N | 0.0 |
| CC(N)CCC=O | 2.8 ± 0.5 |
| C[C@]1(N)CC[C@@H]1O | 12.1 ± 0.5 |
| CC1([NH3+])CC[C-]1O | 84.0 ± 0.5 |

| isomer | energy |
|---|---|
| CCC1=NC(=C(C)C)SC1=S | 0.0 |
| C=C(C)C(=S)/N=C(\C=S)CC | 35.4 ± 0.8 |
| C=C(C)/C(S)=N/C(=C=S)CC | 43.3 ± 0.8 |
| C=C(C)C(=S)N1C(=S)C1CC | 47.4 ± 0.8 |
| CCC1=NC(=[SH+])[C@]2(C)C[C@]12[S-] | 56.9 ± 2.1 |
| C=C1CC1(S)/N=C(\C=S)CC | 69.5 ± 0.8 |
| CC/C(C=S)=N/C1(S)C=C1C | 75.9 ± 0.8 |

| isomer | energy |
|---|---|
| C=C1CCO[C@](C)(P)[C@@H]1C | 0.0 |
| C=C(CC=O)[C@@H](C)[C@@H](C)P | 4.9 ± 0.7 |
| C=C(CCO)C(C)C(C)=P | 11.6 ± 0.7 |
| C=C(CCO)/C(C)=C(/C)P | 13.0 ± 0.7 |

| isomer | energy |
|---|---|
| CC1NC=C([S-])C=[N+]1C | 0.0 |
| C[C@H]1N[C@@H]2C(=S)[C@@H]2N1C | 17.1 ± 0.6 |
| CC1[NH+]=C=C([S-])CN1C | 20.9 ± 0.6 |

| isomer | energy |
|---|---|
| CP1CSC(C)(C)C1=C=S | 0.0 |
| C=C1C/C(=C/S)P(C)CS1 | 4.2 ± 0.7 |
| CP1CS[C@]2(C)C[C@]12C=S | 6.8 ± 0.7 |
| C=C1CC1(C=S)P(C)CS | 41.4 ± 0.8 |

| isomer | energy |
|---|---|
| C/C(C=C=O)=C\F | 0.0 |
| CC1=C(C(=O)F)C1 | 12.7 ± 0.5 |
| CC#CC(=O)CF | 13.6 ± 0.5 |
| CC(=C=C=O)CF | 14.3 ± 0.5 |
| CC1(F)CC1=C=O | 16.7 ± 0.5 |
| C=C(C#CO)CF | 32.4 ± 0.5 |

| isomer | energy |
|---|---|
| C/C=C(C)\C=C(/C)S | 0.0 |
| C[C@H]1[C@@H]2S[C@]2(C)[C@@H]1C | 3.7 ± 0.6 |
| CC1=C[C@](C)(S)[C@@H]1C | 7.3 ± 0.6 |

| isomer | energy |
|---|---|
| O=C(F)C#CCNO | 0.0 |
| OC1=C=C(F)ONC1 | 20.6 ± 0.6 |
| O=C(C#CF)CNO | 29.0 ± 0.6 |
| O=C(C#CF)C[NH2+][O-] | 50.4 ± 0.6 |

| isomer | energy |
|---|---|
| NC1=C(CF)[C@H]2CC[C@@H]1OC2 | 0.0 |
| NOCC1CCC=C=C1CF | 86.5 ± 0.8 |
| [O-][NH2+]CC1CCC=C=C1CF | 98.2 ± 0.8 |
| FCC1=[C-][C@H]2CC[C@@H]1CO[NH2+]2 | 110.1 ± 0.8 |